Loss of carbon monoxide: 5 computed examples (electronic energies, gas phase; products apart; closed-shell steps only; machine-learned potential, ±3 kJ/mol)

barrier, reaction energy in kJ/mol
- C#CC(C)(C=O)/N=C(/Br)CF → C=C=C(C)/N=C(/Br)CF.[C-]#[O+]: 188, -32
- CSN1C(=O)[SiH](Br)CC=C1C → CSN1C(C)=CC[SiH]1Br.[C-]#[O+]: 205, -35
- CO/C(C=O)=N\C(C)O → CO[C]NC(C)O.[C-]#[O+]: 229, 87
- CCC(C(=O)Br)=C1CC1 → CCC(Br)=C1CC1.[C-]#[O+]: 263, 53
- C[C@H]1C[C@@H](C(=O)F)O1 → C[C@H]1C[C@@H](F)O1.[C-]#[O+]: 304, 36